Calculated start, saddle point and product (gas phase, no zero-point energy; ±0.6 kcal/mol)

C/C(CS)=N\CC=N → CC1(CS)N=CCN1

Reactant (Å):
C 1.13 -0.77 -0.70
C 0.69 0.56 -0.15
C 1.71 1.35 0.62
S 2.19 0.48 2.14
N -0.47 1.09 -0.23
C -1.54 0.36 -0.88
C -2.12 -0.73 -0.03
N -1.56 -1.15 1.03
H 0.47 -1.13 -1.48
H 1.15 -1.50 0.11
H 2.14 -0.69 -1.10
H 2.64 1.45 0.05
H 1.31 2.33 0.85
H 0.94 0.28 2.58
H -2.34 1.06 -1.11
H -1.24 -0.09 -1.84
H -3.06 -1.15 -0.40
H -2.11 -1.89 1.46

Transition state (Å), 46.2 kcal/mol above it:
C 1.25 -0.82 -0.73
C 0.37 0.20 -0.02
C 1.11 0.91 1.11
S 1.57 -0.15 2.51
N -0.20 1.16 -0.93
C -1.45 0.73 -1.20
C -1.88 -0.27 -0.25
N -0.85 -0.53 0.52
H 0.68 -1.32 -1.52
H 1.64 -1.58 -0.04
H 2.08 -0.30 -1.19
H 2.04 1.31 0.71
H 0.51 1.74 1.46
H 0.39 -0.08 3.14
H -2.16 1.36 -1.72
H -1.55 -0.37 -1.86
H -2.84 -0.76 -0.17
H -0.75 -1.38 1.06

Product (Å), at -14.3 kcal/mol:
C 1.54 -0.82 -0.63
C 0.40 0.03 -0.11
C 0.83 0.94 1.05
S 1.49 0.07 2.49
N -0.08 0.94 -1.17
C -1.35 0.85 -1.19
C -1.93 -0.11 -0.19
N -0.74 -0.80 0.31
H 1.23 -1.33 -1.54
H 1.85 -1.55 0.11
H 2.40 -0.19 -0.87
H 1.61 1.62 0.71
H -0.03 1.55 1.35
H 0.42 -0.72 2.64
H -1.94 1.46 -1.87
H -2.65 -0.81 -0.63
H -2.45 0.43 0.60
H -0.66 -1.70 -0.15

Changing bonds at start, saddle and product (Å; atoms numbered as listed): C6–H16 1.10, 1.28, 2.18; C2–N8 3.06, 1.52, 1.47; C7–H16 2.11, 1.64, 1.09


CS(=O)(=O)COCOCCCl → CS(=O)(O)=COCOCCCl ([1,3] hydrogen shift)

Reactant (Å):
C 0.95 0.47 1.46
O -0.36 0.09 1.73
C -0.98 -0.70 0.74
O -0.95 -0.11 -0.53
C -1.76 1.04 -0.63
S 2.15 -0.87 1.28
C 2.21 -1.21 -0.45
O 1.64 -2.03 1.95
O 3.41 -0.30 1.65
C -1.93 1.39 -2.08
Cl -2.87 0.14 -2.94
H 1.31 1.03 2.32
H 1.04 1.09 0.55
H -0.48 -1.66 0.65
H -2.00 -0.84 1.09
H -1.29 1.89 -0.12
H -2.74 0.86 -0.17
H 2.67 -0.37 -0.96
H 2.83 -2.10 -0.55
H 1.21 -1.40 -0.83
H -0.97 1.46 -2.58
H -2.47 2.32 -2.19

Transition state (Å), 62.6 kcal/mol above it:
C 0.89 0.17 1.13
O -0.44 -0.13 1.34
C -1.12 -0.62 0.21
O -1.17 0.30 -0.84
C -1.91 1.47 -0.53
S 2.03 -1.16 1.30
C 2.82 -1.88 -0.11
O 1.61 -2.21 2.18
O 3.11 -0.19 1.80
C -2.43 2.06 -1.81
Cl -3.68 1.02 -2.55
H 2.21 0.55 1.94
H 1.10 0.65 0.17
H -0.63 -1.50 -0.19
H -2.13 -0.86 0.56
H -1.28 2.20 -0.03
H -2.74 1.22 0.14
H 3.12 -1.08 -0.79
H 3.68 -2.44 0.24
H 2.10 -2.55 -0.58
H -1.63 2.16 -2.54
H -2.89 3.03 -1.63

Product (Å), at 51.8 kcal/mol:
C 0.89 0.17 0.98
O -0.43 -0.19 1.21
C -1.11 -0.67 0.08
O -1.28 0.30 -0.91
C -2.13 1.35 -0.51
S 2.03 -0.97 1.28
C 2.73 -2.07 0.06
O 1.77 -1.79 2.42
O 3.34 -0.06 1.35
C -2.48 2.17 -1.72
Cl -3.52 1.26 -2.84
H 3.06 0.74 1.82
H 1.11 0.82 0.14
H -0.55 -1.48 -0.39
H -2.08 -1.02 0.45
H -1.62 1.99 0.22
H -3.03 0.95 -0.04
H 2.98 -1.49 -0.83
H 3.61 -2.56 0.47
H 1.95 -2.80 -0.16
H -1.58 2.45 -2.27
H -3.02 3.07 -1.43

Changing bonds at start, saddle and product (Å; atoms numbered as listed): C1–H12 1.09, 1.59, 2.40; O9–H12 2.58, 1.17, 0.97


O[C@H]1[C@H]2[C@@H](F)[C@@]21O → F.O=C1C=CC1O (loss of hydrogen fluoride)

Reactant (Å):
O 1.68 -1.16 0.83
C 0.43 -0.57 0.96
C 0.29 0.86 0.49
C -1.13 0.84 0.05
F -1.36 1.63 -1.06
C -0.31 -0.32 -0.29
O -0.07 -0.92 -1.49
H 1.88 -1.23 -0.11
H -0.05 -0.92 1.87
H 1.06 1.58 0.30
H -2.00 0.87 0.70
H -0.27 -0.28 -2.18

Transition state (Å), 15.8 kcal/mol above it:
O 1.79 -1.08 0.66
C 0.53 -0.60 0.96
C 0.22 0.88 0.76
C -1.02 0.78 0.10
F -1.00 1.28 -1.63
C -0.46 -0.52 -0.14
O -0.36 -1.05 -1.33
H 2.00 -0.86 -0.26
H 0.23 -1.04 1.90
H 0.94 1.68 0.74
H -1.99 1.23 0.18
H -0.71 -0.30 -1.90

Product (Å), at -35.3 kcal/mol:
O 2.03 -0.92 0.73
C 0.71 -0.56 0.97
C 0.34 0.91 1.13
C -0.56 0.94 0.12
F -2.11 0.33 -2.59
C -0.27 -0.46 -0.23
O -0.56 -1.21 -1.14
H 2.34 -0.44 -0.05
H 0.35 -1.20 1.78
H 0.71 1.66 1.81
H -1.23 1.69 -0.28
H -1.59 -0.34 -2.19

Changing bonds at start, saddle and product (Å; atoms numbered as listed): C3–C6 1.54, 1.80, 2.03; C4–F5 1.38, 1.80, 3.19; O7–H12 0.96, 1.00, 1.71; F5–H12 2.47, 1.63, 0.94